Isomers by computed energy, kcal/mol (gas phase, electronic energies; best shapes found; from a machine-learned potential, ±0.6 kcal/mol)

CC1(C)CCC(=S)C1 < CC1(C)C=C(S)CC1 < C[C@]12CC[C@H](S)[C@H]1C2 < CCC(C)(C)C=C=S
0, 3, 16, 21